Isomers, calculated energies in kcal/mol (gas phase, electronic energies; best shapes found)

N=C(F)CF < F/C=N\CF < N/C(F)=C/F < FC/C=N\F
0.0, 6.1 ± 0.3, 14.0 ± 0.3, 47.2 ± 0.3

CCN(C)C(C)C(N)=O < CCN(C)C(C)C(=N)O < CCN(CC)CC(=N)O < CCN1C[C@@](N)(O)[C@@H]1C
0.0, 11.6 ± 0.6, 12.2 ± 0.6, 23.8 ± 0.6

CC(C)C1CCNC1=O < CC(C)C1CCN=C1O < CC(C)CCCN=C=O < C=CC(C(=N)O)C(C)C < C=NC(=O)C(C)C(C)C < CC(C)C1=C(O)NCC1 < CC(C)C(C=O)CC=N < C=CN/C(O)=C/C(C)C
0.0, 12.2 ± 0.6, 12.9 ± 0.6, 25.4 ± 0.6, 26.9 ± 0.6, 28.0 ± 0.6, 31.8 ± 0.6, 40.4 ± 0.6

CC[C@@]1(N)CC[C@@H](N)[SiH2]1 < CCC(=N)C(N)([SiH3])CC < CCC(N)(CC)C(=N)[SiH3] < CCC(N)CCC(=N)[SiH3] < CC[C@@]1(N)CC[C@]1(N)[SiH3]
0.0, 9.0 ± 0.6, 9.2 ± 0.6, 13.2 ± 0.6, 18.1 ± 0.6

O=C(Br)[C@@H](F)[C@@H]1N=CC[C@H]1F < O/C(Br)=C(/F)[C@@H]1N=CC[C@H]1F < O[C@@]1(Br)[C@@H](F)[C@H]2[C@H](F)C=CN21 < F/C=C(\Br)O[C@@H]1C[C@@H](F)C=N1
0.0, 20.0 ± 0.8, 26.2 ± 0.8, 31.3 ± 0.8

CC[C@@H]1CC[C@@H]2[C@H]1[C@]2(C)F < C=C[C@@](C)(F)[C@H](C)/C=C/C < C=CC(C)(F)C/C=C/CC < C=CC(C)(F)CC/C=C\C < C=CC(C)(F)/C=C(/C)CC < C=CC(C)(F)C(=C)CCC < C=C[C@@](C)(F)[C@@H]1C[C@H]1CC
0.0, 7.1 ± 0.7, 7.9 ± 0.7, 8.6 ± 0.7, 8.7 ± 0.7, 9.5 ± 0.7, 13.7 ± 0.7